Computed reactions and their energies (gas phase, electronic energies; relative to separate molecules; products apart, ions in contact; closed-shell steps only)

**C1=CSNOC1.CN(N)P(C)O**
→ CN(N)P(C)(=O)/[S+]=C\CCO[NH-]: ΔE 6.0 ± 2.2 kcal/mol
→ C1=[S+]NOCC1.CN(N)P(C)[O-]: ΔE 33.9 ± 2.2 kcal/mol
→ CN(N)P(C)OC1CONSC1: ΔE -9.0 ± 0.8 kcal/mol

**CCC1(C#CO)COB1C**
→ CCC1=C=C(O)B(C)OC1: ΔE -8.0 ± 0.7 kcal/mol
→ C=C.CB1OCC1=C=CO: ΔE 19.0 ± 0.8 kcal/mol
→ CCC1(C=C=O)COB1C: ΔE -28.6 ± 0.7 kcal/mol
→ CBC(C#CO)(C=O)CC: ΔE 32.3 ± 0.7 kcal/mol

**C=C(CN)C1=C(N)N(C)CO1**
→ C/C(CN)=C1/OCN(C)C1=N: ΔE -10.6 ± 0.8 kcal/mol
→ C=[O+][C-](C(=C)CN)/C(N)=N/C: ΔE 45.0 ± 0.8 kcal/mol
→ C=C(CN)C1=C([NH-])[NH+](C)CO1: ΔE 35.9 ± 0.8 kcal/mol
→ CN1[CH-][O+]=C2[C@](C)(CN)[C@]21N: ΔE 56.0 ± 0.8 kcal/mol

**CC[C@@H](OC)[C@H]1S[C@@H]1N**
→ CC[C@@H](OC)[C@@H]([S-])C=[NH2+]: ΔE 17.8 ± 0.6 kcal/mol
→ CC[C@@H](OC)[C@@H](N)C=S: ΔE 6.0 ± 0.6 kcal/mol
→ CC[C@@H](OC)[C@@H](S)C=N: ΔE 3.4 ± 0.6 kcal/mol
→ CCC(/C=C(/N)S)OC: ΔE 1.7 ± 0.6 kcal/mol
→ CC/C=C1\SC1N.CO: ΔE 23.5 ± 0.6 kcal/mol